Lowest calculated barriers found (electronic energies, gas phase; reactants and products apart; closed-shell steps only; from a machine-learned potential)

CNP(C)C(C)C(C)C

| product | barrier (kcal/mol) | reaction energy (kcal/mol) |
|---|---|---|
| C.C/N=P/C(C)C(C)C | 86.2 ± 0.6 | 24.1 ± 0.6 |
| C/N=P/C.CCC(C)C | 87.8 ± 0.6 | 27.0 ± 0.6 |
| C/N=P\C.CCC(C)C | 91.5 ± 0.6 | 27.0 ± 0.6 |
| C.CN/P=C(\C)C(C)C | 92.4 ± 0.7 | 19.4 ± 0.6 |

NN1CNP2OC2(N)C1

| product | barrier (kcal/mol) | reaction energy (kcal/mol) |
|---|---|---|
| NN1CNP(=[NH2+])=C([O-])C1 | 49.3 ± 0.6 | -1.9 ± 0.6 |
| N=C1CN(N)CNP1O | 54.6 ± 0.6 | -8.2 ± 0.6 |
| NN1CN=PC(N)(O)C1 | 59.2 ± 0.6 | 17.2 ± 0.6 |

NC1=NCCC(S)C1

| product | barrier (kcal/mol) | reaction energy (kcal/mol) |
|---|---|---|
| N[C@]12C[C@H](CCN1)S2 | 33.9 ± 0.6 | 14.9 ± 0.6 |
| N=C1CC(S)CCN1 | 46.2 ± 0.6 | 1.1 ± 0.6 |
| C=CS.C=NC(=C)N | 71.0 ± 0.6 | 54.0 ± 0.6 |
| NC1=CC(S)CCN1 | 84.5 ± 0.6 | 8.4 ± 0.6 |
| CC(S)CCN=C=N | 96.8 ± 0.6 | 20.1 ± 0.6 |

C=C[C@]1(C)[C@@H](C)C1(C)C

| product | barrier (kcal/mol) | reaction energy (kcal/mol) |
|---|---|---|
| C=C(C)C(C)/C(C)=C\C | 36.2 ± 0.4 | -8.8 ± 0.4 |
| C=C(C)C(C)/C(C)=C/C | 51.4 ± 0.4 | -9.0 ± 0.4 |

CN(S)CO.N=C(CN)CBr

| product | barrier (kcal/mol) | reaction energy (kcal/mol) |
|---|---|---|
| CN(CO)SC(N)(CN)CBr | 27.7 ± 0.8 | -18.2 ± 0.8 |
| CN(S)COC(N)(CN)CBr | 31.7 ± 0.8 | -11.2 ± 0.8 |

C=C(C)SC1[SH+][BH-]1CC

| product | barrier (kcal/mol) | reaction energy (kcal/mol) |
|---|---|---|
| CC[BH-]1SC1[S+]=C(C)C | 24.8 ± 0.6 | 12.8 ± 0.7 |
| C=C(C)[SH+]C1S[BH-]1CC | 32.2 ± 0.6 | 24.5 ± 0.6 |
| CC[BH-]1C2SC(C)C[S+]12 | 57.4 ± 0.7 | -18.6 ± 0.6 |